Loss of hydrogen fluoride, calculated (gas phase, no zero-point energy; products apart; closed-shell steps only; ±2 kJ/mol)

barrier, reaction energy in kJ/mol
CC(O)(F)CON>>C=C(O)CON.F  245  +93
C[C@@H](F)[C@@](C)(O)S>>C=CC(C)(O)S.F  248  +70
CSS[C@@H]1NC[C@]1(C)F>>CSSC1NC=C1C.F  276  +75
O=C1[C@@H]2C[C@@H](F)[C@H]1O2>>F.O=C1[C@@H]2C=C[C@H]1O2  280  +84
FC(F)C1C=CCCC1>>F.F/C=C1\C=CCCC1  282  +71
FCC1C=CCCC1>>C1=C[C@H]2CC[C@@H]1C2.F  386  +39